Calculated reactions, lowest barriers found (gas phase, no zero-point energy; relative to separate molecules; products apart, ions in contact; closed-shell steps only)

Reactant: CCC=C=C(N)OC
Product: CC/C=C\C(=N)OC
Reaction energy: -1.15 ± 0.02 eV
Barrier: 2.11 ± 0.02 eV

Reactant: CCC=C=C(N)OC
Product: CC/C=C(\C)C(N)=O
Reaction energy: -2.24 ± 0.02 eV
Barrier: 2.30 ± 0.02 eV

Reactant: CCC=C=C(N)OC
Product: C.CCC#CC(N)=O
Reaction energy: -0.74 ± 0.02 eV
Barrier: 2.54 ± 0.09 eV

Reactant: CCC=C=C(N)OC
Product: CCC=C=C=N.CO
Reaction energy: 1.03 ± 0.03 eV
Barrier: 2.68 ± 0.02 eV

Reactant: CCC=C=C(N)OC
Product: C#CC(N)OC.C=C
Reaction energy: 1.37 ± 0.02 eV
Barrier: 2.74 ± 0.02 eV

Reactant: CCC=C=C(N)OC
Product: C/C=C/C#CN.CO
Reaction energy: 0.86 ± 0.02 eV
Barrier: 2.99 ± 0.02 eV


Reactant: O=C=C=CCBr.SSCC1CO1
Product: [O+]#C/C=C\CBr.[S-]SCC1CO1
Reaction energy: 0.27 ± 0.09 eV
Barrier: 0.71 ± 0.09 eV

Reactant: O=C=C=CCBr.SSCC1CO1
Product: O=C(/C=C/CBr)C1(CSS)CO1
Reaction energy: -2.00 ± 0.04 eV
Barrier: 2.10 ± 0.09 eV

Reactant: O=C=C=CCBr.SSCC1CO1
Product: O=C=C[C@H](CBr)[C@@H](SS)[C@H]1CO1
Reaction energy: -1.65 ± 0.04 eV
Barrier: 2.99 ± 0.04 eV


Reactant: C=NC(C#CF)OC
Product: C#N.COC=C=CF
Reaction energy: -0.68 ± 0.02 eV
Barrier: 1.46 ± 0.03 eV

Reactant: C=NC(C#CF)OC
Product: C=NC=C=CF.C=O
Reaction energy: -0.17 ± 0.02 eV
Barrier: 1.80 ± 0.03 eV

Reactant: C=NC(C#CF)OC
Product: C/N=C/C#CF.C=O
Reaction energy: 0.31 ± 0.02 eV
Barrier: 1.96 ± 0.02 eV

Reactant: C=NC(C#CF)OC
Product: COC1=NCC(F)=C1
Reaction energy: -3.03 ± 0.02 eV
Barrier: 2.50 ± 0.02 eV


Reactant: CO/C(Br)=C\N.NCOCNN
Product: CO[C@H](Br)[C@H](N)NNCOCN
Reaction energy: -0.80 ± 0.04 eV
Barrier: 2.33 ± 0.04 eV


Reactant: C[SiH2]C(C)(C)/C(C)=C\O
Product: CC1=CO[SiH](C)C1(C)C.[H][H]
Reaction energy: -0.68 ± 0.03 eV
Barrier: 1.63 ± 0.03 eV

Reactant: C[SiH2]C(C)(C)/C(C)=C\O
Product: C[SiH2]O/C=C(/C)C(C)C
Reaction energy: -1.21 ± 0.03 eV
Barrier: 2.49 ± 0.03 eV

Reactant: C[SiH2]C(C)(C)/C(C)=C\O
Product: C.C[SiH2]/C(C)=C(/C)C=O
Reaction energy: 0.23 ± 0.03 eV
Barrier: 2.62 ± 0.03 eV

Reactant: C[SiH2]C(C)(C)/C(C)=C\O
Product: C=[SiH2].CC(C)=C(C)CO
Reaction energy: 2.23 ± 0.03 eV
Barrier: 2.63 ± 0.03 eV

Reactant: C[SiH2]C(C)(C)/C(C)=C\O
Product: C[SiH2]C(C)(C)C(C)C=O
Reaction energy: -0.31 ± 0.03 eV
Barrier: 2.91 ± 0.03 eV


Reactant: CC1(C)O[C@H]2CO[C@]21F
Product: C=C(C)[C@]1(F)OC[C@@H]1O
Reaction energy: -0.40 ± 0.03 eV
Barrier: 2.43 ± 0.03 eV

Reactant: CC1(C)O[C@H]2CO[C@]21F
Product: CC(C)(O)C1(F)C=CO1
Reaction energy: -0.15 ± 0.03 eV
Barrier: 3.23 ± 0.03 eV

Reactant: CC1(C)O[C@H]2CO[C@]21F
Product: C=O.CC1(C)OC=C1F
Reaction energy: 1.23 ± 0.03 eV
Barrier: 3.26 ± 0.09 eV

Reactant: CC1(C)O[C@H]2CO[C@]21F
Product: C[C@]12OC[C@H](O1)[C@@]2(C)F
Reaction energy: -0.52 ± 0.03 eV
Barrier: 4.10 ± 0.03 eV

Reactant: CC1(C)O[C@H]2CO[C@]21F
Product: CC1(C)OC(CO)=C1F
Reaction energy: 0.27 ± 0.03 eV
Barrier: 5.34 ± 0.03 eV